Computed reactant, transition state and product (gas phase, no zero-point energy; ±0.7 kcal/mol)

C#COC(=C\P)/C(C)=C/C → CC(=C=CP)C(C)C=C=O ([3,3] sigmatropic shift)

Reactant (Å):
C 3.150 -0.985 -0.211
C 2.375 -0.300 0.402
O 1.580 0.479 1.085
C 0.195 0.257 0.918
C -0.555 0.348 2.016
P 0.082 0.481 3.711
C -0.269 0.061 -0.465
C 0.236 1.061 -1.469
C -1.111 -0.951 -0.719
C -1.749 -1.294 -2.026
H 3.838 -1.597 -0.735
H -1.624 0.261 1.883
H 1.094 1.432 3.472
H -0.860 1.434 4.154
H 1.324 1.028 -1.530
H -0.163 0.877 -2.461
H -0.044 2.070 -1.164
H -1.354 -1.606 0.110
H -2.836 -1.284 -1.930
H -1.475 -0.612 -2.824
H -1.469 -2.303 -2.330

Transition state (Å), 27.1 kcal/mol above it:
C 1.892 -1.524 -0.387
C 1.900 -0.706 0.549
O 1.488 0.166 1.318
C -0.363 0.420 0.983
C -0.864 0.761 2.147
P 0.053 0.874 3.718
C -0.491 0.167 -0.371
C -0.341 1.305 -1.349
C -0.364 -1.150 -0.769
C -0.411 -1.570 -2.206
H 2.323 -2.277 -1.002
H -1.939 0.897 2.186
H 1.028 1.809 3.321
H -0.798 1.845 4.292
H 0.685 1.360 -1.718
H -0.999 1.171 -2.206
H -0.582 2.252 -0.874
H -0.548 -1.912 -0.024
H -1.442 -1.539 -2.565
H 0.184 -0.910 -2.833
H -0.046 -2.586 -2.327

Product (Å), at -27.0 kcal/mol:
C 1.643 -1.211 -0.472
C 2.283 -0.371 0.311
O 2.841 0.390 0.993
C -1.028 0.328 0.901
C -1.604 0.440 2.070
P -0.685 0.645 3.635
C -0.399 0.203 -0.243
C -0.159 1.386 -1.144
C 0.137 -1.154 -0.660
C -0.219 -1.492 -2.106
H 2.235 -1.981 -0.944
H -2.679 0.315 2.154
H 0.560 0.962 3.053
H -1.032 1.994 3.883
H 0.899 1.463 -1.401
H -0.717 1.285 -2.075
H -0.465 2.308 -0.657
H -0.324 -1.901 -0.012
H -1.299 -1.464 -2.247
H 0.243 -0.790 -2.798
H 0.134 -2.492 -2.357

Changing bonds at start, saddle and product (Å; atoms numbered as listed): O3–C4 1.41, 1.90, 3.87; C1–C9 4.29, 2.32, 1.52


CN1N[C@@H]2OC[C@H](F)C[C@@H]21 → CN1N=C[C@@H]1C[C@@H](F)CO

Reactant (Å):
C 0.235 -0.418 -2.708
N -0.184 0.144 -1.441
N -1.626 -0.121 -1.192
C -1.306 -0.458 0.193
O -1.450 0.678 1.020
C -0.516 0.727 2.078
C 0.899 0.871 1.564
F 1.012 2.085 0.905
C 1.269 -0.270 0.632
C 0.134 -0.703 -0.270
H 1.323 -0.382 -2.755
H -0.106 -1.453 -2.832
H -0.162 0.186 -3.522
H -2.119 0.767 -1.219
H -1.875 -1.292 0.607
H -0.577 -0.172 2.706
H -0.785 1.591 2.680
H 1.588 0.903 2.410
H 2.140 0.014 0.040
H 1.561 -1.119 1.255
H 0.253 -1.749 -0.572

Transition state (Å), 58.7 kcal/mol above it:
C 0.166 -0.256 -2.728
N -0.170 0.118 -1.370
N -1.613 -0.160 -1.094
C -1.259 -0.941 -0.034
O -1.544 0.472 1.108
C -0.542 1.002 1.951
C 0.869 0.873 1.407
F 1.132 1.921 0.535
C 1.182 -0.449 0.725
C 0.201 -0.898 -0.344
H 1.244 -0.160 -2.857
H -0.143 -1.280 -2.969
H -0.330 0.430 -3.411
H -1.766 0.704 -0.096
H -1.887 -1.647 0.489
H -0.589 0.475 2.908
H -0.747 2.056 2.135
H 1.557 0.999 2.247
H 2.175 -0.367 0.283
H 1.237 -1.225 1.494
H 0.533 -1.838 -0.797

Product (Å), at 5.0 kcal/mol:
C -0.480 0.491 -2.280
N -0.863 -0.131 -1.022
N -1.812 -1.215 -1.240
C -1.031 -2.076 -0.678
O -1.106 1.439 1.290
C 0.226 1.544 1.716
C 1.181 0.488 1.185
F 1.701 0.913 -0.049
C 0.547 -0.888 0.991
C 0.101 -1.130 -0.442
H 0.274 1.247 -2.078
H -0.085 -0.241 -2.992
H -1.363 0.958 -2.708
H -1.137 1.047 0.398
H -1.259 -3.107 -0.446
H 0.220 1.460 2.805
H 0.656 2.518 1.463
H 2.037 0.434 1.857
H 1.257 -1.674 1.252
H -0.309 -0.971 1.661
H 0.952 -1.273 -1.106

Bond lengths, start to saddle to product (Å; atoms in order): N3–H14 1.02, 1.33, 2.87; C4–O5 1.41, 1.84, 4.03; O5–H14 2.34, 1.25, 0.97